Calculated relative energies of isomers, kJ/mol (gas phase, electronic energies; best shapes found; ±3 kJ/mol)

isomer,energy
CCCC(=P)C#CC(=O)Br,0
CC/C=C(\P)C#CC(=O)Br,5
O=C(Br)C=C=C(P)C1CC1,8
CC/C=C1\PC1=C=C(O)Br,129
CCC1=C(P)C1=C=C(O)Br,189

---

isomer,energy
N=C1SC2CCC=C12,0
N=C=C1C=CCC1S,26
C/C=C\C(=C=N)C=S,63
N=C=C/C=C\CC=S,91
S[C@H]1CC=C[C@@]12C=N2,95